C=C/C=C/C1CC1 with 6 partners: lowest computed barriers found (gas phase, electronic energies; relative to separate molecules)

| partner | products | barrier (eV) | reaction energy (eV) |
|---|---|---|---|
| formonitrile oxide | C1=NOC(/C=C/C2CC2)C1 | 0.57 ± 0.03 | -1.78 ± 0.03 |
| methanethiol | C/C=C\C(SC)C1CC1 | 1.34 ± 0.03 | -0.80 ± 0.03 |
| boron trifluoride | FB(F)C/C=C\C(F)C1CC1 | 1.42 ± 0.04 | 0.92 ± 0.03 |
| methylamine | CNC/C=C\CC1CC1 | 1.61 ± 0.03 | -0.48 ± 0.03 |
| acetic acid | C=CC(CC1CC1)OC(C)=O | 1.77 ± 0.02 | -0.44 ± 0.02 |
| methanol | C=CCC(OC)C1CC1 | 2.32 ± 0.02 | -0.50 ± 0.02 |